Calculated reaction energies (gas phase, electronic energies; relative to separate molecules; ±4 kJ/mol)

NC(O)(O)C=S.S=C(Cl)C1CS1

| product | reaction energy (kJ/mol) |
|---|---|
| N[C@@](O)(C=S)O[C@](S)(Cl)[C@H]1CS1 | -25 |

CC(C)=C(S)Cl.O=C1OC2=C1C2

| product | reaction energy (kJ/mol) |
|---|---|
| CC(C)(C(=S)Cl)C1(O)OC2=C1C2 | -65 |